Calculated reactions, lowest barriers found (gas phase, electronic energies; products apart)

# CN=C=C(C)SNC
* C/N=C\C(C)=S.C=N, ΔE 9 ± 1 kcal/mol   barrier 42 ± 1 kcal/mol
* CC#CNC.CN=S, ΔE 50 ± 1 kcal/mol   barrier 45 ± 1 kcal/mol
* CC=C=NC.CN=S, ΔE 37 ± 2 kcal/mol   barrier 70 ± 1 kcal/mol